Calculated reaction energies (gas phase, no zero-point energy; products apart, ions in contact; closed-shell steps only)

reaction, reaction energy (eV)
C[C@@H]1[C@@H](O)CN1C -> CC1C=CN1C.O | +0.81 ± 0.02
C[C@@H]1[C@@H](O)CN1C -> CC(C=O)N(C)C | -0.32 ± 0.02
C[C@@H]1[C@@H](O)CN1C -> CCN(C)CC=O | -0.30 ± 0.02
CS(=O)C1C=C1C(=O)O -> CSOC1C=C1C(=O)O | +0.16 ± 0.03
CS(=O)C1C=C1C(=O)O -> C=S=O.O=C(O)C1C=C1 | +0.76 ± 0.03
CS(=O)C1C=C1C(=O)O -> [CH2-][S+](O)C1C=C1C(=O)O | +1.40 ± 0.03
CS(=O)C1C=C1C(=O)O -> CS(=O)C1=CC1=C(O)O | +1.86 ± 0.03
CCC1BCC=C1 -> BC/C=C\C=C\C | +0.73 ± 0.02
CCC1BCC=C1 -> B/C(=C\C=C)CC | +0.77 ± 0.02
CCC1BCC=C1 -> C=C/C=C\BCC | +0.47 ± 0.02
CCC1BCC=C1 -> B/C=C\C=C\CC | +0.70 ± 0.02
CCC1BCC=C1 -> B/C=C\C=C/CC | +0.78 ± 0.02
C/C=C(P)/C(=C\S)NC -> CC/C(P)=C(\C=S)NC | -0.12 ± 0.03
NC(=O)C1C=C1 -> Nc1ccco1 | -1.34 ± 0.02
NC(=O)C1C=C1 -> N=C(O)C1C=C1 | +0.48 ± 0.02
C/C=C(\O)C(=N)/C(C)=C/O -> C/C=C(\O)C(=N)C(C)C=O | -0.23 ± 0.03
O=C(Br)CN1CCOC1CO -> [H][H].[O-]/C(Br)=C/[N+]1=C(CO)OCC1 | +1.70 ± 0.03
O=C(Br)CN1CCOC1CO -> O=C(Br)CN(/C=C/O)CCO | +0.54 ± 0.03
O=C(Br)CN1CCOC1CO -> O=C(Br)C[NH+]1CCOC1[CH-]O | +3.23 ± 0.03
O=C(Br)CN1CCOC1CO -> C=C1OCCN1CC(=O)Br.O | +0.17 ± 0.03
O=C(Br)CN1CCOC1CO -> C=CN(CC(=O)Br)C(O)CO | +0.11 ± 0.03
O=C(Br)CN1CCOC1CO -> CN1CCOC1COC(=O)Br | -0.10 ± 0.03
O=C(Br)CN1CCOC1CO -> OC[C@@H]1O[C@H]2CN1C[C@@]2(O)Br | +0.18 ± 0.03
CC(=[OH+])OCC=O -> CC1=[O+]C(O)CO1 | -0.56 ± 0.01
CC(=[OH+])OCC=O -> C=C(O)OCC=[OH+] | +1.51 ± 0.01
CC(=[OH+])OCC=O -> CC#[O+].O=CCO | +0.51 ± 0.01
CC(=[OH+])OCC=O -> Cc1occ[o+]1.O | -0.14 ± 0.01
CC(=[OH+])OCC=O -> CO/C(C)=[O+]/C=O | +0.11 ± 0.01
CC(=[OH+])OCC=O -> CC(=[OH+])O/C=C/O | +0.38 ± 0.01
CC/C(=C/N)CSC -> C=C(C=N)CC.CS | +0.83 ± 0.02
CC/C(=C/N)CSC -> C=C(CC)CN.C=S | +1.42 ± 0.03
CC/C(=C/N)CSC -> C=C(CC)C(N)SC | +0.20 ± 0.02
CC/C(=C/N)CSC -> CCC([C]N)CSC | +1.53 ± 0.02
OC1=CC1Oc1ccccc1 -> O=C1[C@@H]2[C@H]1O[C@@]21C=CC=CC1 | +1.07 ± 0.02
OC1=CC1Oc1ccccc1 -> O=C1C=CC=CC1.OC1=C=C1 | +2.27 ± 0.02
OC1=CC1Oc1ccccc1 -> O=C=CCOc1ccccc1 | -1.55 ± 0.02
OC1=CC1Oc1ccccc1 -> O[C@@]12[C@H]3[C@H]4C=C[C@@H]1C(=C4)O[C@H]32 | +1.99 ± 0.02
OC1=CC1Oc1ccccc1 -> O=C1CC1Oc1ccccc1 | -0.54 ± 0.02
CSC[Si](C)(C)C -> CC[Si](C)(C)SC | -0.58 ± 0.02
CSC[Si](C)(C)C -> C.CSC=[Si](C)C | +2.08 ± 0.02
CSC[Si](C)(C)C -> C.C=[Si](C)CSC | +2.29 ± 0.02
CSC[Si](C)(C)C -> C=[Si](C)C.CSC | +2.33 ± 0.02
CSC[Si](C)(C)C -> CC[Si](C)(C)CS | +0.10 ± 0.02
C#CCCSCN -> C#CCCS.C=N | +0.92 ± 0.02
C#CCCSCN -> C=C=CCSCN | -0.14 ± 0.02
C#CCCSCN -> C1=CNCSCC1 | -1.21 ± 0.02